[1,4] shift of a group: 4 computed examples (electronic energies, gas phase; closed-shell steps only; machine-learned potential, ±0.5 kcal/mol)

(reaction energy; kcal/mol)
CC1=C=NC2CN2C1 → CC12C#[N+][CH-]CN1C2: 4
CSC1=C(Cl)C(Br)C1=S → C/[S+]=C1\C([S-])=C(Cl)C1Br: 20
COCC=N → C/[NH+]=C\C[O-]: 35
N#CC(=N)C[SiH3] → C=C([NH-])C#[N+][SiH3]: 45